Isomers by computed energy, kcal/mol (gas phase, no zero-point energy; best shapes found; ±0.6 kcal/mol)

CC/C=C1/CCOC(N)=C1O  0.0
CCCC1=C([O-])C(=[NH2+])OCC1  0.9
CC/C=C1/CC[OH+]C([NH-])=C1O  61.1

---

C=C(C)C1(F)CS1  0.0
C=C(C)SC(=C)F  4.3
CC1=[S+][C-](F)CC1  28.0

---

C[C@H]1CC[Si@@](C)(Cl)S1  0.0
C[Si]1(Cl)CCCCS1  0.5
C=CCC[Si](C)(S)Cl  18.6
C=C[Si](C)(Cl)SCC  21.1
C[SiH](Cl)CCCC=S  44.6
[CH2-][Si]1(Cl)CCCC[SH+]1  69.2
C=[Si](Cl)CCCCS  70.7

---

CCC#CC#CCSN=C=O  0.0
CCC#CC1=C=CSN=C1O  10.6
O=C=NSCC=C=C=C1CC1  15.8
CCC#CC#C/C=[S+]\N=C\[O-]  27.3

---

CC(S)=C=C(C)/C(C)=N/N  0.0
C=C(C#CC(C)S)N(C)N  23.7
CC(S)=C=C=C(C)N(C)N  25.4

---

CCN(OC)C(C)=N  0.0
CONCCC(C)=N  6.8
CON1CCC1(C)N  9.4